Computed reactant, transition state and product (gas phase, electronic energies; machine-learned potential, ±3 kJ/mol)

NC1=CC(=O)C=CC1([O-])F → F.N=C1C=C([O-])C=CC1=O (loss of hydrogen fluoride)

Start (Å)
O 1.89 1.38 -0.08
C 1.12 0.42 0.18
C 1.33 -0.87 -0.55
C 0.32 -1.62 -1.01
C -1.09 -1.26 -0.79
O -1.99 -2.00 -1.21
C -1.36 -0.03 -0.08
C -0.35 0.76 0.36
N -0.53 1.97 0.97
H 2.37 -1.13 -0.71
H 0.49 -2.54 -1.57
H -2.40 0.25 0.05
H -1.38 2.11 1.49
H 0.32 2.35 1.36
F 1.37 -0.12 1.69

Saddle point (Å), 43 kJ/mol above the start
O 2.02 1.23 -0.02
C 1.09 0.44 -0.06
C 1.31 -0.97 -0.45
C 0.30 -1.72 -0.88
C -1.09 -1.20 -0.92
O -1.99 -1.90 -1.39
C -1.33 0.12 -0.36
C -0.33 0.88 0.13
N -0.53 2.04 0.88
H 2.34 -1.32 -0.43
H 0.42 -2.74 -1.23
H -2.36 0.44 -0.26
H -0.39 1.58 1.83
H 0.33 2.58 0.79
F 0.34 0.26 2.46

Product (Å), -68 kJ/mol from the start
O 2.30 1.01 0.05
C 1.36 0.27 -0.18
C 1.53 -0.93 -1.00
C 0.49 -1.73 -1.25
C -0.89 -1.47 -0.73
O -1.77 -2.29 -1.05
C -1.07 -0.33 0.08
C -0.02 0.55 0.39
N -0.14 1.63 1.14
H 2.53 -1.12 -1.39
H 0.58 -2.62 -1.86
H -2.06 -0.13 0.47
H -1.36 2.19 1.86
H 0.77 2.09 1.20
F -2.12 2.60 2.34

Bond lengths, start to saddle to product (Å; atoms in order): C2–F15 1.62, 2.63, 4.88; N9–H13 1.00, 1.06, 1.52; H13–F15 3.54, 1.64, 0.99


O=CC(Cl)C[S-] → O=CC1CS1.[Cl-] (loss of chloride)

Start (Å)
S 1.72 -0.37 1.24
C 0.31 -1.08 0.36
C -0.03 0.02 -0.60
Cl -1.61 -0.35 -1.56
C -0.32 1.30 0.16
O -0.20 2.41 -0.31
H -0.54 -1.27 1.02
H 0.54 -2.01 -0.17
H 0.72 0.17 -1.36
H -0.75 1.13 1.16

Saddle point (Å), 12 kJ/mol above the start
S 1.73 -0.30 1.13
C 0.30 -1.13 0.37
C 0.15 0.05 -0.48
Cl -1.73 -0.32 -1.66
C -0.33 1.29 0.18
O -0.20 2.41 -0.28
H -0.53 -1.26 1.06
H 0.53 -2.04 -0.16
H 0.78 0.15 -1.35
H -0.87 1.10 1.12

Product (Å), -34 kJ/mol from the start
S 1.48 -0.40 1.21
C 0.33 -1.15 0.01
C 0.75 0.23 -0.35
Cl -2.94 -0.76 0.67
C -0.21 1.34 -0.12
O -0.08 2.41 -0.68
H -0.70 -1.27 0.36
H 0.76 -1.95 -0.58
H 1.46 0.38 -1.15
H -1.03 1.11 0.57

Changing bonds at start, saddle and product (Å; atoms numbered as listed): C3–Cl4 1.88, 2.25, 3.96; S1–C3 2.57, 2.28, 1.83


NC1=NC(CBr)=C=CC1 → Nc1cccc(CBr)n1

Start (Å)
N -0.26 2.09 -1.18
C -0.06 0.84 -0.69
N 0.95 0.61 0.07
C 0.90 -0.69 0.62
C 1.23 -0.81 2.06
Br -0.26 -0.09 3.12
C 0.45 -1.69 -0.17
C -0.43 -1.54 -1.15
C -1.12 -0.20 -1.08
H -1.11 2.31 -1.66
H 0.28 2.83 -0.79
H 1.35 -1.84 2.38
H 2.08 -0.20 2.33
H -0.51 -2.16 -2.03
H -1.58 0.06 -2.04
H -1.90 -0.15 -0.32

Saddle point (Å), 180 kJ/mol above the start
N -0.06 2.19 -1.31
C -0.12 0.91 -0.83
N 0.55 0.65 0.29
C 0.59 -0.61 0.76
C 1.32 -0.73 2.06
Br 0.07 -0.40 3.52
C 0.05 -1.79 0.19
C -0.68 -1.47 -0.99
C -0.80 -0.11 -1.52
H -0.79 2.50 -1.93
H 0.23 2.87 -0.62
H 1.68 -1.74 2.20
H 2.10 0.01 2.17
H -1.17 -2.24 -1.57
H -1.39 0.09 -2.41
H -1.57 -0.75 -0.54

Product (Å), -289 kJ/mol from the start
N 0.53 2.07 -1.66
C 0.14 0.90 -1.04
N 0.59 0.72 0.20
C 0.29 -0.43 0.82
C 0.80 -0.56 2.22
Br -0.61 -0.16 3.51
C -0.46 -1.44 0.24
C -0.93 -1.24 -1.06
C -0.63 -0.06 -1.71
H -0.07 2.40 -2.40
H 0.84 2.78 -1.03
H 1.13 -1.57 2.45
H 1.59 0.16 2.41
H -1.53 -1.99 -1.55
H -0.97 0.13 -2.72
H -0.68 -2.34 0.79

Bond lengths, start to saddle to product (Å; atoms in order): C9–H16 1.09, 1.40, 3.38; C7–H16 2.81, 2.06, 1.08